Calculated reaction energies (gas phase, electronic energies; reactants and products apart; closed-shell steps only; ±0.6 kcal/mol)

reaction, reaction energy (kcal/mol)
C[C@@]12CBCO[C@@]1(F)C2 >> C[C@@H]1C[C@]2(F)OCB[C@H]12  -34.2
COB1SCC(F)C1=O >> COB(F)SCC=C=O  -27.0
COB1SCC(F)C1=O >> COB1SCC1(F)C=O  12.7
COB1SCC(F)C1=O >> COB1SC=CC1=O.F  6.9
COB1SCC(F)C1=O >> COBS/C=C/F.[C-]#[O+]  25.2
COB1SCC(F)C1=O >> COBS/C=C\F.[C-]#[O+]  23.2
COB1SCC(F)C1=O >> COB1SCC(F)=C1O  -5.0
CC#CC[C@@]1(C)C[C@@]1(C)[SiH3] >> CC1=CC[C@@]2(C)C[C@@]2(C)[SiH2]1  -37.5
CC#CC[C@@]1(C)C[C@@]1(C)[SiH3] >> C/C=C1\C[C@@]2(C)C[C@@]2(C)[SiH2]1  -34.9
CC#CC[C@@]1(C)C[C@@]1(C)[SiH3] >> C=C1CC1(C)[SiH3].C=C=CC  36.5
CC#CC[C@@]1(C)C[C@@]1(C)[SiH3] >> C=C([SiH3])C(C)(C)CC#CC  -5.7
CC#CC[C@@]1(C)C[C@@]1(C)[SiH3] >> C=C=CC.CC1=CC1(C)[SiH3]  50.8
CC#CC[C@@]1(C)C[C@@]1(C)[SiH3] >> CC1=C2C[C@]2(C)[C@](C)([SiH3])C1  9.9
C=NC/C=C(\O)SC >> C=CC(=O)SC.C=N  4.4
C=NC/C=C(\O)SC >> CSC(=O)C1CN1C  -3.5
C=NC/C=C(\O)SC >> C=NCC=C=O.CS  20.3
C=NC/C=C(\O)SC >> C#N.C=CC(O)SC  7.7
C=NC/C=C(\O)SC >> C=NCC(C)C(O)=S  -14.6
C=NC/C=C(\O)SC >> CS[C@@]1(O)CN2C[C@@H]21  20.4
C=CCOC(=C)C/C=C(\O)Cl >> C=CCCC(=O)C/C=C(\O)Cl  -21.1
C[C@@]1(SS)CO[C@@H](S)O1 >> CC(O)(COC=S)SS  -0.8
C[C@@]1(SS)CO[C@@H](S)O1 >> CC(CO)(OC=S)SS  7.4
C[C@@]1(SS)CO[C@@H](S)O1 >> C[C@@]1(S)CO[C@@H](S)OS1  14.6
C=CCN[C@@H](O)[C@@H](Cl)Br >> C=CCN.O=CC(Cl)Br  17.9
C=CCN[C@@H](O)[C@@H](Cl)Br >> C=CC.N=C(O)C(Cl)Br  4.8
C=CCN[C@@H](O)[C@@H](Cl)Br >> Br.C=CCN/C(O)=C\Cl  14.4
C=CCN[C@@H](O)[C@@H](Cl)Br >> C=CCN/C(O)=C/Br.Cl  10.1
C[C@@H]1O[C@@H]1N=N.O=CC12[CH-][S+]1O2 >> C[C@@H]1O/C1=N\N[C@]1(C=O)CSO1  -20.4
C[C@@H]1O[C@@H]1N=N.O=CC12[CH-][S+]1O2 >> C[C@@H]1O/C1=N\N[C@@H](O)C12[CH-][S+]1O2  -12.9
BCCC(C)=O.CC1=CP1 >> CC(=O)CCB[C@@H]1P[C@H]1C  -57.5
BCCC(C)=O.CC1=CP1 >> BCC[C@@](C)(O)[C@H]1P=C1C  -19.9
BCCC(C)=O.CC1=CP1 >> BCC[C@@H](C)O[C@@]1(C)C=P1  -6.0
BCCC(C)=O.CC1=CP1 >> BCC[C@@](C)(O)[C@@]1(C)C=P1  -14.7
BCCC(C)=O.CC1=CP1 >> BCC[C@@](C)(O)[C@H]1PC1=C  -16.1
BCCC(C)=O.CC1=CP1 >> BC/C=C(/C)OC1(C)CP1  -17.1
NS[C@@H](S)[C@H]1CNO1 >> C=N.NSC(S)C=O  -29.1
COC(N)(N)N(CF)CSC >> CO.CSCN(CF)C(=N)N  6.4
COC(N)(N)N(CF)CSC >> COC(=N)N.CSCNCF  3.2
COC(N)(N)N(CF)CSC >> COC(=N)N(CF)CSC.N  3.1
COC(N)(N)N(CF)CSC >> C=S.COC(N)(N)N(C)CF  27.1
COC(N)(N)N(CF)CSC >> CN.CSCN(CF)C(N)=O  -14.4
C#CC(S)Cl.Cl/C=N\Cl >> SC(Cl)=C=CC(Cl)NCl  -20.5